Calculated reactions (gas phase, no zero-point energy; reactants and products apart; closed-shell steps only; from a machine-learned potential)

C/C(=[N:1]\C)[S:2][CH:3]=S → CC([N:1](C)[CH:3]=S)=[S:2] ([1,3] shift of a group): broken S2-C3; formed N1-C3; barrier 21 ± 1 kcal/mol; ΔE -13 ± 1 kcal/mol

C/[C:2](=N\[CH3:1])S[CH:3]=[S:4] → C[C@:2]1(N=[CH2:1])S[C@H:3]1[SH:4] (rearrangement): broken C1-H5; formed C2-C3, S4-H5; barrier 53 ± 1 kcal/mol; ΔE +5 ± 1 kcal/mol

S=CS/C(=N/[CH3:1])[CH3:2] → S=CSC(N=[CH2:1])=[CH2:2].[H:3][H:4] (loss of hydrogen): broken C1-H3, C2-H4; formed H3-H4; barrier 69 ± 1 kcal/mol; ΔE +40 ± 1 kcal/mol

* * *

C=C[B:1](C)[C:2](C)(O)[CH3:3] → C=C[BH:1]C.C[C:2](O)=[CH2:3] (fragmentation): broken B1-C2, C3-H4; formed B1-H4; barrier 39 ± 1 kcal/mol; ΔE +25 ± 1 kcal/mol

C[B:2](C=[CH2:1])[C:3](C)(C)[OH:4] → C[B:2]=C[CH3:1].C[C:3](C)=[O:4] (loss of acetone): broken B2-C3, O4-H5; formed C1-H5; barrier 56 ± 1 kcal/mol; ΔE +30 ± 1 kcal/mol

C=CB(C)[C:1](C)([CH3:2])[OH:3] → C=CB(C)[C:1](C)=[CH2:2].[OH2:3] (loss of water): broken C1-O3, C2-H4; formed O3-H4; barrier 67 ± 1 kcal/mol; ΔE +10 ± 1 kcal/mol

CB(C(C)(C)[OH:3])[CH:2]=[CH2:1] → CB1C(C)(C)[O:3][CH:2]1[CH3:1] (rearrangement): broken O3-H4; formed C1-H4, C2-O3; barrier 71 ± 1 kcal/mol; ΔE +11 ± 1 kcal/mol

* * *

NO/[CH:1]=C1/CC[NH:2][CH2:3][O:4]1 → NO[CH2:1]C(CC[N:2]=[CH2:3])=[O:4] (rearrangement): broken N2-H5, C3-O4; formed C1-H5; barrier 40 ± 1 kcal/mol; ΔE -3 ± 1 kcal/mol

* * *

C=CC(Cl)[C:1]1(Cl)[S:2][CH2:3][S:4]1 → C=CC(Cl)[C:1](Cl)=[S:2].[CH2:3]=[S:4] (retro-[2+2] cycloaddition): broken C1-S4, S2-C3; barrier 52 ± 2 kcal/mol; ΔE +29 ± 1 kcal/mol

Cl[CH:2](C=[CH2:1])[C:3]1(Cl)S[CH2:5][S:4]1 → Cl/[CH:2]=C/[CH2:1][CH2:5]S[C:3](Cl)=[S:4] (rearrangement): broken C2-C3, S4-C5; formed C1-C5; barrier 82 ± 2 kcal/mol; ΔE -6 ± 1 kcal/mol

ClC(C1(Cl)S[CH2:3]S1)[CH:2]=[CH2:1] → Cl[C@H]1[C@@]2(Cl)S[C@H:3](S2)[C@@H:2]1[CH3:1] (rearrangement): broken C3-H4; formed C1-H4, C2-C3; barrier 94 ± 1 kcal/mol; ΔE -8 ± 1 kcal/mol

* * *

CC[C:1]1(C)C(=[O:4])C[SiH2][NH:3][CH2:2]1 → CC/[C:1](C)=C(\C[SiH2][N:3]=[CH2:2])[OH:4] (rearrangement): broken C1-C2, N3-H5; formed O4-H5; barrier 55 ± 1 kcal/mol; ΔE +31 ± 1 kcal/mol

C[C:3]1([CH2:2][CH3:1])CN[SiH2]CC1=[O:4] → C[C:3]1=C([OH:4])C[SiH2]NC1.[CH2:1]=[CH2:2] (loss of ethylene): broken C1-H5, C2-C3; formed O4-H5; barrier 65 ± 1 kcal/mol; ΔE +39 ± 1 kcal/mol

CC[C:1]1(C)[CH2:2]N[SiH2]C[C:3]1=O → CC/[C:1](C)=[CH:2]/N[SiH2]C[CH:3]=O (rearrangement): broken C1-C3, C2-H4; formed C3-H4; barrier 71 ± 1 kcal/mol; ΔE +19 ± 1 kcal/mol

CC[C:1]1(C)CN[SiH2][CH2:2][C:3]1=O → CC[CH:1](C)CN[SiH2][CH:2]=[C:3]=O (rearrangement): broken C1-C3, C2-H4; formed C1-H4; barrier 89 ± 1 kcal/mol; ΔE +15 ± 1 kcal/mol

CC[C:1]1(C)C(=O)C[SiH2][NH:3][CH2:2]1 → CC[CH:1](C)C(=O)C[SiH2][N:3]=[CH2:2] (rearrangement): broken C1-C2, N3-H4; formed C1-H4; barrier 100 ± 1 kcal/mol; ΔE +21 ± 1 kcal/mol

* * *

C[C@@H]1[C@@H]([SH:3])CO[C:2]1=[CH2:1] → C[C@@H]1[C@@H]2CO[C@@:2]1([CH3:1])[S:3]2 (rearrangement): broken S3-H4; formed C1-H4, C2-S3; barrier 41 ± 1 kcal/mol; ΔE +6 ± 1 kcal/mol

C[C@H:4]1C(=[CH2:1])OC[C@@H:2]1[SH:3] → C/[CH:4]=C(\OC[CH:2]=[S:3])[CH3:1] (rearrangement): broken C2-C4, S3-H5; formed C1-H5; barrier 46 ± 1 kcal/mol; ΔE +22 ± 1 kcal/mol

C=C1O[CH2:1][C@H:2]([SH:3])[C@H]1C → C=C1O[CH:1]=[CH:2]C1C.[SH2:3] (loss of hydrogen sulfide): broken C1-H4, C2-S3; formed S3-H4; barrier 76 ± 2 kcal/mol; ΔE +20 ± 1 kcal/mol

C=C1OC[C@H:1]([SH:2])[C@H:3]1C → C=C(OC[CH:1]=[S:2])[CH2:3]C (rearrangement): broken C1-C3, S2-H4; formed C3-H4; barrier 76 ± 1 kcal/mol; ΔE +20 ± 1 kcal/mol

C=C1O[CH2:1][C@H:2]([SH:3])[C@H]1C → C=C(O[CH3:1])C(C)[CH:2]=[S:3] (rearrangement): broken C1-C2, S3-H4; formed C1-H4; barrier 80 ± 1 kcal/mol; ΔE +19 ± 1 kcal/mol

C=C1OC[C@H:1]([SH:2])[C@H:3]1[CH3:4] → C=C1OC[C@@H:1]([CH3:4])[C@@H:3]1[SH:2] (rearrangement): broken C1-S2, C3-C4; formed C1-C4, S2-C3; barrier 93 ± 1 kcal/mol; ΔE 0 ± 1 kcal/mol

* * *

C[C@H]1S[C@@H:1]([Cl:2])[CH2:3][C@@H]1O → C[C@H]1S[CH:1]=[CH:3][C@@H]1O.[ClH:2] (loss of hydrogen chloride): broken C1-Cl2, C3-H4; formed Cl2-H4; barrier 40 ± 1 kcal/mol; ΔE +15 ± 1 kcal/mol

C[C@H]1S[C@@H](Cl)[CH2:1][C@@H:2]1[OH:3] → C[C@H]1S[C@@H](Cl)[CH:1]=[CH:2]1.[OH2:3] (loss of water): broken C1-H4, C2-O3; formed O3-H4; barrier 68 ± 1 kcal/mol; ΔE +12 ± 1 kcal/mol

C[C@H:1]1S[C@@H](Cl)C[C@@H:2]1[OH:3] → C[C:1]1=[CH:2]CC(Cl)S1.[OH2:3] (loss of water): broken C1-H4, C2-O3; formed O3-H4; barrier 73 ± 1 kcal/mol; ΔE +9 ± 1 kcal/mol

O[C@H]1C[C@H](Cl)[S:3][C@@H:2]1[CH3:1] → O[C@@H](C[C@H](Cl)[SH:3])[CH:2]=[CH2:1] (rearrangement): broken C1-H4, C2-S3; formed S3-H4; barrier 73 ± 1 kcal/mol; ΔE +23 ± 1 kcal/mol

C[C@H:1]1S[C@@H](Cl)C[C@@H:2]1[OH:3] → C[CH2:1]SC(Cl)C[CH:2]=[O:3] (rearrangement): broken C1-C2, O3-H4; formed C1-H4; barrier 88 ± 1 kcal/mol; ΔE +12 ± 1 kcal/mol

C[C@H]1S[C@@H](Cl)[CH2:1][C@@H:2]1[OH:3] → C[C@@H](S[C@@H](Cl)[CH3:1])[CH:2]=[O:3] (rearrangement): broken C1-C2, O3-H4; formed C1-H4; barrier 90 ± 1 kcal/mol; ΔE +10 ± 1 kcal/mol

* * *

C/[O+:2]=C(\Cc1ccc(C#N)cc1)[OH:1] → C[OH+:2]C(Cc1ccc(C#N)cc1)=[O:1] ([1,3] hydrogen shift): broken O1-H3; formed O2-H3; barrier 47 ± 1 kcal/mol; ΔE +20 ± 1 kcal/mol

* * *

C[C:1](=C=[NH:2])C1OC[CH:3]=[C:4]1CBr → C[C@:1]1(C#[N:2])[C@H]2OC[CH2:3][C@:4]21CBr (rearrangement): broken N2-H5; formed C1-C4, C3-H5; barrier 40 ± 1 kcal/mol; ΔE -16 ± 1 kcal/mol

CC(=C=N)C1O[CH2:1][CH:2]=C1[CH2:3][Br:4] → CC(=C=N)[C@H]1O[C@H:1]([Br:4])[CH2:2]C1=[CH2:3] (rearrangement): broken C1-H5, C3-Br4; formed C1-Br4, C2-H5; barrier 69 ± 1 kcal/mol; ΔE -3 ± 1 kcal/mol

* * *

S[CH:1]1C=N[O:2]1 → S/[CH:1]=C/N=[O:2] (ring opening): broken C1-O2; barrier 26 ± 1 kcal/mol; ΔE -3 ± 1 kcal/mol

S[CH:1]1[CH:2]=[N:3][O:4]1 → S[CH:1]=[O:4].[CH:2]#[N:3] (retro-[2+2] cycloaddition): broken C1-C2, N3-O4; barrier 37 ± 2 kcal/mol; ΔE -44 ± 1 kcal/mol

C1=N[O:3][CH:2]1[SH:1] → C(=N/[OH:3])/[CH:2]=[S:1] (rearrangement): broken S1-H4, C2-O3; formed O3-H4; barrier 37 ± 1 kcal/mol; ΔE -15 ± 1 kcal/mol

S[CH:1]1ON=[CH:2]1 → [SH+]=[C:1]1O[N-][CH2:2]1 ([1,2] hydrogen shift): broken C1-H3; formed C2-H3; barrier 53 ± 1 kcal/mol; ΔE +38 ± 1 kcal/mol

* * *

CC[C:1]1=C[C@H:2]2[C@@H]1[O:3]2 → CC[C@@:1]12C=[CH:2][C@@H]1[O:3]2 ([1,3] shift of a group): broken C2-O3; formed C1-O3; barrier 18 ± 1 kcal/mol; ΔE -1 ± 1 kcal/mol

CCC1=C[C@@H:1]2O[C@H:2]12 → CCc1c[cH:1]o[cH:2]1 (ring opening): broken C1-C2; barrier 35 ± 2 kcal/mol; ΔE -64 ± 1 kcal/mol

CC[C:1]1=C[C@@H:2]2[O:3][C@H:4]12 → CC[CH:1]1C=[CH:2][C:4]1=[O:3] (rearrangement): broken C2-O3, C4-H5; formed C1-H5; barrier 40 ± 2 kcal/mol; ΔE -44 ± 1 kcal/mol

CCC1=C[C@@H:1]2[O:2][C@H:3]12 → CCC1=C[CH2:1][C:3]1=[O:2] (rearrangement): broken C1-O2, C3-H4; formed C1-H4; barrier 40 ± 2 kcal/mol; ΔE -47 ± 1 kcal/mol

CCC1=[CH:1][C@@H:2]2[O:3][C@H:4]12 → CCC1=[CH:4][C:2](=[O:3])[CH2:1]1 (rearrangement): broken C2-H5, O3-C4; formed C1-H5; barrier 43 ± 2 kcal/mol; ΔE -48 ± 1 kcal/mol

* * *

B/[C:2](Cl)=[CH:3]/CBr.CC(CNS)[CH3:1] → B[C@@H:2](Cl)[C@H:3](CBr)[CH2:1][C@@H](C)CNS (addition): broken C1-H4; formed C1-C3, H4-C2; barrier 75 ± 1 kcal/mol; ΔE -12 ± 1 kcal/mol